Calculated reactions, lowest barriers found (gas phase, electronic energies; relative to separate molecules; machine-learned potential, ±4 kJ/mol)

C/C=C1/C=NC1.NC(O)C#CS

| product | reaction energy (kJ/mol) | barrier (kJ/mol) | kind |
|---|---|---|---|
| CC[C@]1(C(=C=S)[C@@H](N)O)C=NC1 | -170 | 77 | addition |
| C[C@H](C(S)=C=C(N)O)[C@H]1C=NC1 | -137 | 135 | addition |